Lowest calculated barriers found (gas phase, electronic energies; products apart; closed-shell steps only; machine-learned potential)

Start: C=C(CC)N(O)C(O)O
→ CC/C(C)=N/O.O=CO: barrier 1.38 ± 0.03 eV, ΔE = -0.59 ± 0.03 eV  (loss of formic acid)
→ C=C(CC)N(O)C=O.O: barrier 1.67 ± 0.03 eV, ΔE = -0.05 ± 0.03 eV  (loss of water)
→ C=C(CC)N=C(O)O.O: barrier 3.08 ± 0.03 eV, ΔE = -1.69 ± 0.03 eV  (loss of water)

Start: COC(=N)C(=O)F
→ CNC(=O)C(=O)F: barrier 2.52 ± 0.02 eV, ΔE = -0.76 ± 0.02 eV  ([1,3] shift of a group)
→ COC#N.F.[C-]#[O+]: barrier 2.55 ± 0.02 eV, ΔE = 1.25 ± 0.02 eV
→ COC(=N)F.[C-]#[O+]: barrier 2.80 ± 0.02 eV, ΔE = 0.32 ± 0.02 eV  (loss of carbon monoxide)
→ COC1=NC1(O)F: barrier 2.86 ± 0.02 eV, ΔE = 1.80 ± 0.02 eV
→ CO.N#CC(=O)F: barrier 2.99 ± 0.02 eV, ΔE = 0.98 ± 0.02 eV  (loss of methanol)
→ F.[CH]OC(=N)C=O: barrier 3.75 ± 0.02 eV, ΔE = 4.01 ± 0.02 eV  (loss of hydrogen fluoride)

Start: CCc1cc(C(C)C)on1
→ CC(C)C(=O)/C=C1\NC1C: barrier 2.91 ± 0.03 eV, ΔE = 0.78 ± 0.03 eV
→ C=CC.CCc1ccon1: barrier 4.99 ± 0.03 eV, ΔE = 1.28 ± 0.03 eV  (loss of propene)

Start: CC(=O)Cc1cc(P(C)C)no1
→ C=C(O)Cc1cc(P(C)C)no1: barrier 3.03 ± 0.04 eV, ΔE = 0.48 ± 0.04 eV  ([1,3] hydrogen shift)
→ CC(=O)[C@@H]1[C@H]2ON=C(P(C)C)[C@H]21: barrier 3.14 ± 0.09 eV, ΔE = 1.08 ± 0.04 eV
→ C=C1CC(P(C)C)=NO1.C=C=O: barrier 3.26 ± 0.04 eV, ΔE = 2.02 ± 0.04 eV  (loss of ketene)
→ C[C@@H]1C=C2ON=C(P(C)C)[C@@H]2O1: barrier 3.47 ± 0.04 eV, ΔE = 1.54 ± 0.04 eV

Start: N[C@@]1(P)C[C@@]1(F)Br
→ Br.C=C(F)C(=N)P: barrier 1.01 ± 0.02 eV, ΔE = 0.06 ± 0.03 eV  (loss of hydrogen bromide)
→ C=C(Br)C(N)(F)P: barrier 1.51 ± 0.02 eV, ΔE = -0.62 ± 0.02 eV
→ F.NC1(P)C=C1Br: barrier 3.42 ± 0.02 eV, ΔE = 1.38 ± 0.02 eV  (loss of hydrogen fluoride)

Start: C=C(F)N(OC)C(N)=O
→ C/C(F)=N/C(N)=O.C=O: barrier 1.19 ± 0.03 eV, ΔE = -1.44 ± 0.03 eV  (loss of formaldehyde)
→ C/C(F)=N\C(N)=O.C=O: barrier 1.31 ± 0.03 eV, ΔE = -1.50 ± 0.03 eV  (loss of formaldehyde)
→ CO/N=C(/C)F.N=C=O: barrier 1.72 ± 0.03 eV, ΔE = 0.09 ± 0.03 eV  (loss of isocyanic acid)
→ C=C(F)/N=C(\N)O.C=O: barrier 2.21 ± 0.03 eV, ΔE = -0.74 ± 0.03 eV  (loss of formaldehyde)
→ CO/N=C(\C)F.N=C=O: barrier 2.23 ± 0.03 eV, ΔE = 0.15 ± 0.03 eV  (loss of isocyanic acid)

Start: C[C@@H]1C[C@H](O)C1=C=C(F)Cl
→ C[C@@H](C#C[C@@H](F)Cl)CC=O: barrier 1.64 ± 0.03 eV, ΔE = -0.60 ± 0.03 eV
→ C[C@@H](C#C[C@H](F)Cl)CC=O: barrier 1.70 ± 0.03 eV, ΔE = -0.60 ± 0.03 eV
→ CC1=C(C#CF)C(O)C1.Cl: barrier 2.68 ± 0.03 eV, ΔE = 1.20 ± 0.03 eV  (loss of hydrogen chloride)
→ CC(C=C=C(F)Cl)CC=O: barrier 3.34 ± 0.03 eV, ΔE = -0.45 ± 0.03 eV
→ CC(C)C(=C=C(F)Cl)C=O: barrier 3.47 ± 0.03 eV, ΔE = -0.65 ± 0.03 eV

Start: NC(=O)CO
→ N=C(O)CO: barrier 2.09 ± 0.02 eV, ΔE = 0.55 ± 0.02 eV  ([1,3] hydrogen shift)
→ NC1(O)CO1: barrier 2.14 ± 0.02 eV, ΔE = 1.43 ± 0.02 eV
→ NC(O)C=O: barrier 2.47 ± 0.02 eV, ΔE = 0.76 ± 0.02 eV
→ C=O.N.[C-]#[O+]: barrier 2.63 ± 0.02 eV, ΔE = 1.52 ± 0.02 eV
→ N/C(O)=C\O: barrier 2.97 ± 0.02 eV, ΔE = 1.13 ± 0.02 eV  ([1,3] hydrogen shift)
→ [NH3+]/C([O-])=C/O: barrier 3.38 ± 0.02 eV, ΔE = 2.12 ± 0.02 eV  ([1,3] hydrogen shift)
→ NC(=O)C=O.[H][H]: barrier 4.08 ± 0.02 eV, ΔE = 1.22 ± 0.02 eV  (loss of hydrogen)
→ CO.N=C=O: barrier 4.53 ± 0.02 eV, ΔE = 0.84 ± 0.02 eV  (loss of methanol)